Isomers by computed energy, eV (gas phase, electronic energies; best shapes found; from a machine-learned potential, ±0.02 eV)

CC[C@@H](N)[C@](C)(O)SCBr < CO[C@](C)(SCBr)[C@@H](C)N < CO[C@H](CSCBr)[C@@H](C)N
0.00, 0.57, 0.69

---

BCOC(=C)C(=N)CCl < BCOC1=C(CCl)NC1 < BCOC(=C=CCl)CN
0.00, 0.94, 1.04

---

CC(C)(C=S)/C(Br)=N/BO < CC(C)(C=S)C1=[N+](O)[BH-]1Br < CC(C)(C=S)C1(Br)BN1O < CC(C)(C=S)C1(Br)[BH-]2[OH+]N21
0.00, 3.38, 4.11, 4.46

---

CCC1=CC=NC1=O < C=C=C(C)CN=C=O < C=C=C(CC)N=C=O < CCC#CCN=C=O < C=C=C(CC)OC#N
0.00, 0.72, 0.73, 0.79, 1.93

---

C/C(=N/N)C(C)O < C=C(NN)C(C)O < C[C@H]1O[C@@]1(C)NN
0.00, 0.35, 0.73

---

C/C=C/C(O)O[SiH3] < C[C@H]([SiH3])[C@H](O)C=O < C[C@H]([SiH3])[C@@H](O)C=O < C/C([SiH3])=C\C(O)O < C[C@H]([SiH3])[C@H]1O[C@@H]1O
0.00, 0.82, 0.83, 0.98, 1.56